Computed reactions, easiest found (electronic energies, gas phase; reactants and products apart; closed-shell steps only; ±1 kcal/mol)

Reactions of CC(=O)NS(C)=O.O=COO
  CC(=O)/N=S(/C)OC(O)OO   ΔE = 8.6 kcal/mol   barrier 21.0 kcal/mol
  CC(=O)[NH+]([O-])S(C)=O.O=CO   ΔE = 4.4 kcal/mol   barrier 27.1 kcal/mol
  C=C(NS(C)=O)OC(O)OO   ΔE = 17.0 kcal/mol   barrier 42.7 kcal/mol
  C=S(NC(C)=O)OC(O)OO   ΔE = 30.4 kcal/mol   barrier 42.8 kcal/mol
  CC(=O)NS(C)(O)OOC=O   ΔE = 33.0 kcal/mol   barrier 47.2 kcal/mol
Reactions of CC(=O)NN(C)C.Oc1ccccc1
  CN(C)NC(C)(O)Oc1ccccc1   ΔE = 0.5 kcal/mol   barrier 30.6 kcal/mol
  CN(C)N[C@](C)(O)[C@@H]1C=CC=CC1=O   ΔE = 17.3 kcal/mol   barrier 31.3 kcal/mol
Reactions of CC#CCC(N)=O.Oc1ccccc1
  C/C(=C\CC(N)=O)Oc1ccccc1   ΔE = -26.1 kcal/mol   barrier 56.2 kcal/mol
Reactions of NC(=O)CC(=O)O.Oc1ccccc1
  N[C@](O)(CC(=O)O)[C@H]1C=CC=CC1=O   ΔE = 17.2 kcal/mol   barrier 33.8 kcal/mol
  NC(=O)CC(=O)O[C@H]1C=CC=C[C@@H]1O   ΔE = 22.9 kcal/mol   barrier 59.7 kcal/mol
  N[C@]1(CC(=O)O)O[C@H]2C=C[C@@H]1C(O)=C2   ΔE = 37.9 kcal/mol   barrier 60.2 kcal/mol